Isomers by computed energy, kJ/mol (gas phase, no zero-point energy; best shapes found; ±2 kJ/mol)

| isomer | energy |
|---|---|
| C=C(NO)C(F)=S | 0 |
| C=C=C(F)SNO | 147 |
| ONSCC#CF | 210 |